Calculated start, saddle point and product (gas phase, no zero-point energy; from a machine-learned potential, ±0.5 kcal/mol)

CC[C@H]1CNC[C@@H]1F → CCC1=CCNC1.F (loss of hydrogen fluoride)

Reactant (Å):
C -0.236 -2.419 -0.730
C 0.296 -1.440 0.306
C -0.423 -0.097 0.287
C -0.016 0.826 1.462
N 0.157 2.180 0.928
C 0.667 1.936 -0.420
C -0.122 0.751 -0.953
F -1.324 1.229 -1.488
H 0.274 -3.380 -0.669
H -1.301 -2.595 -0.577
H -0.109 -2.039 -1.743
H 0.192 -1.872 1.304
H 1.368 -1.275 0.158
H -1.501 -0.269 0.299
H 0.948 0.496 1.861
H -0.733 0.821 2.280
H -0.755 2.614 0.842
H 0.576 2.813 -1.056
H 1.722 1.661 -0.349
H 0.379 0.208 -1.752

Transition state (Å), 58.5 kcal/mol above it:
C -0.340 -2.376 -0.777
C 0.221 -1.606 0.413
C 0.033 -0.113 0.310
C 0.318 0.825 1.483
N 0.171 2.181 0.939
C 0.539 2.060 -0.472
C 0.227 0.651 -0.851
F -1.744 0.835 -1.158
H -0.208 -3.448 -0.637
H -1.403 -2.172 -0.902
H 0.160 -2.100 -1.704
H -0.265 -1.948 1.328
H 1.285 -1.828 0.534
H -1.125 0.183 -0.117
H 1.340 0.677 1.843
H -0.356 0.675 2.324
H -0.815 2.414 0.962
H 0.051 2.804 -1.092
H 1.626 2.169 -0.581
H 0.342 0.267 -1.853

Product (Å), at 6.2 kcal/mol:
C 0.042 -2.381 -0.920
C 0.182 -1.616 0.385
C 0.271 -0.134 0.230
C 0.469 0.781 1.418
N 0.299 2.147 0.899
C 0.466 2.060 -0.562
C 0.262 0.600 -0.889
F -2.634 0.736 0.082
H -0.019 -3.452 -0.735
H -0.861 -2.082 -1.454
H 0.895 -2.199 -1.573
H -0.660 -1.845 1.046
H 1.072 -1.954 0.924
H -1.765 0.525 -0.179
H 1.478 0.642 1.819
H -0.233 0.584 2.229
H -0.652 2.430 1.084
H -0.234 2.725 -1.067
H 1.475 2.370 -0.849
H 0.205 0.213 -1.896

Changing bonds at start, saddle and product (Å; atoms numbered as listed): C3-H14 1.09, 1.27, 2.18; C7-F8 1.40, 2.00, 3.06; F8-H14 2.34, 1.38, 0.93


CCOCOC=C=C=O → C#CC=O.CCOC=O

Reactant (Å):
C -0.028 -2.596 0.179
C -0.074 -1.103 -0.018
O -0.508 -0.520 1.212
C -0.684 0.840 1.173
O 0.574 1.541 1.228
C 1.086 2.094 0.123
C 0.620 2.082 -1.125
C -0.248 1.677 -1.979
O -0.958 1.368 -2.857
H -1.016 -2.977 0.432
H 0.658 -2.850 0.984
H 0.310 -3.082 -0.734
H -0.773 -0.828 -0.813
H 0.913 -0.714 -0.279
H -1.192 1.126 2.087
H -1.228 1.170 0.287
H 2.005 2.607 0.383

Transition state (Å), 50.0 kcal/mol above it:
C 0.241 -2.624 0.257
C 0.435 -1.131 0.185
O -0.610 -0.531 0.962
C -0.565 0.819 1.081
O 0.545 1.456 1.019
C 0.971 2.139 -0.527
C 0.095 2.196 -1.454
C -1.212 1.698 -1.294
O -2.225 1.561 -1.889
H -0.730 -2.905 -0.146
H 0.302 -2.965 1.288
H 1.016 -3.123 -0.322
H 0.364 -0.770 -0.843
H 1.401 -0.829 0.587
H -1.325 1.168 1.777
H -1.229 1.267 -0.087
H 1.984 2.406 -0.313

Product (Å), at -2.1 kcal/mol:
C 0.447 -2.061 0.046
C 1.012 -0.823 0.692
O -0.087 -0.105 1.292
C 0.217 1.114 1.741
O 1.301 1.627 1.694
C 0.066 2.079 -1.451
C -0.895 1.348 -1.468
C -2.041 0.465 -1.376
O -2.666 0.079 -2.336
H -0.229 -1.804 -0.767
H -0.093 -2.667 0.770
H 1.260 -2.657 -0.366
H 1.497 -0.170 -0.030
H 1.732 -1.060 1.473
H -0.676 1.584 2.162
H -2.306 0.165 -0.353
H 0.912 2.723 -1.441

Bond lengths, start to saddle to product (Å; atoms in order): C4-H16 1.09, 1.42, 3.41; O5-C6 1.34, 1.74, 3.41; C8-H16 2.52, 1.28, 1.10